Addition, calculated (gas phase, electronic energies; relative to separate molecules; closed-shell steps only)

(barrier, reaction energy; kcal/mol)
C#CCCO.CS>>C=C(CCO)SC  44.2 ± 0.6  -37.5 ± 0.5
C#CCl.Cl>>Cl/C=C/Cl  50.1 ± 0.3  -35.9 ± 0.3
C#CCC.C1=CCC=C1>>CCC#CC1CC=CC1  84.9 ± 0.4  -22.0 ± 0.4
C#CP(C)C.O>>CP(C)/C=C/O  52.8 ± 0.4  -26.8 ± 0.4
C#CC(N)=O.P>>C=C=C(N)OP  49.0 ± 0.4  -3.1 ± 0.4
C#CN.c1cc[nH]c1>>C=C(N)n1cccc1  36.5 ± 0.6  -42.1 ± 0.6